[1,5] shift of a group, calculated reaction energy and barrier (gas phase, electronic energies; closed-shell steps only; from a machine-learned potential)

(reaction energy, barrier; kJ/mol)
- CNN/C(O)=C/C1=CS1 → CNNc1cc([S-])c[oH+]1: +101 ± 3, 121 ± 3
- O=NC1=C2OC(=O)C1CS2 → O=C1OC(=S)C2=NOCC12: -274 ± 9, 132 ± 9
- C[C@@]1(Cl)/C(=C(/O)C=O)[C@@H]1CF → CC1(Cl)OC=C(O)/C1=C\CF: -56 ± 3, 171 ± 9
- CCOC(=C=O)/C(Cl)=C/NO → CCO/C(C(=O)O)=C(\Cl)C=N: -280 ± 3, 180 ± 3
- CO/C(CS)=C(/Cl)C=O → CO/C=C(/Cl)C(=O)CS: -5 ± 3, 232 ± 3
- Cn1cc(O)cc1N → CC1(N)C=C(O)C=N1: +12 ± 2, 233 ± 2
- NC12C=CC=C1CC2 → NC1C=CC2=C1CC2: +34 ± 2, 236 ± 3
- N/C=C1\N=CC12CSC2=O → NC1C(=O)SCC2=CN=C21: +125 ± 3, 244 ± 3
- BNC(=C=C(F)C#C)OC → BNC#CC(F)=C=COC: +26 ± 3, 312 ± 3
- C=CN(CC)C(=C)OCC → C=C([O-])/[N+](=C/CCC)CC: +20 ± 3, 341 ± 9